Calculated reactions, lowest barriers found (gas phase, electronic energies; relative to separate molecules; closed-shell steps only; from a machine-learned potential, ±0.8 kcal/mol)

reactant: C1=NOOCO1.N=C=NCN
product: NC/N=C(/N)C1=NOOCO1
barrier: 54.1 kcal/mol
reaction energy: -21.4 kcal/mol